Computed reactions, easiest found (gas phase, electronic energies; relative to the pair in contact; products in contact; machine-learned potential, ±0.6 kcal/mol)

product, barrier, reaction energy (kcal/mol)

From C1CS1.C[O-]
COCC[S-]	1.0	-35.0
CO.[CH-]1CS1	3.0	+2.5
C=C.CO[S-]	10.5	-1.5


From C1CC(C2CS2)C1.C[O-]
COCC([S-])C1CCC1	2.0	-33.0
CO.[CH-]1SC1C1CCC1	6.3	+5.6
COC(C[S-])C1CCC1	8.2	-32.5
C=CC1CCC1.CO[S-]	11.4	-1.4
COCCC/C=C/C[S-]	54.7	-32.2
COCCC/C=C\C[S-]	57.1	-32.0


From C=C(C)C1CS1.C[O-]
CO.[CH2-]/C(C)=C1\CS1	2.6	-0.2
C=C(C)C([S-])COC	3.0	-31.1
C=C(C)C(C[S-])OC	3.7	-29.5
C=C(C)C1[CH-]S1.CO	5.8	+5.3
C=C([CH2-])C1CS1.CO	9.2	+4.9
COC/C(C)=C\C[S-]	11.1	-30.1